Calculated reaction path (gas phase, no zero-point energy; machine-learned potential, ±0.6 kcal/mol)

CC(C)SC#CCCS → C=CC.S=C=CCCS (loss of propene)

Reactant (Å):
C 2.103 -1.645 -2.766
C 1.053 -1.019 -1.862
C 0.979 0.487 -2.026
S 1.503 -1.492 -0.153
C 0.214 -0.833 0.705
C -0.709 -0.383 1.349
C -1.781 0.210 2.146
C -1.352 1.535 2.773
S -2.672 2.330 3.725
H 3.091 -1.243 -2.539
H 1.874 -1.411 -3.805
H 2.135 -2.727 -2.653
H 0.079 -1.469 -2.055
H 0.664 0.731 -3.041
H 1.957 0.935 -1.849
H 0.266 0.923 -1.329
H -2.660 0.370 1.524
H -2.078 -0.488 2.931
H -0.474 1.397 3.398
H -1.092 2.251 1.994
H -2.780 1.379 4.661

Transition state (Å), 44.0 kcal/mol above it:
C 2.277 -1.128 -2.240
C 0.791 -1.079 -2.021
C 0.155 0.096 -1.613
S 0.755 -2.689 -0.149
C -0.061 -1.661 0.766
C -0.610 -0.532 0.927
C -1.485 0.361 1.718
C -0.782 1.645 2.145
S -1.884 2.798 3.005
H 2.804 -0.573 -1.466
H 2.510 -0.669 -3.204
H 2.657 -2.145 -2.251
H 0.196 -1.799 -2.566
H -0.840 0.293 -1.991
H 0.780 0.970 -1.461
H -0.238 -0.109 -0.294
H -2.374 0.621 1.140
H -1.829 -0.180 2.600
H 0.084 1.425 2.765
H -0.432 2.194 1.271
H -2.157 2.000 4.044

Product (Å), at +12.2 kcal/mol:
C 2.054 -0.406 -2.091
C 0.697 -0.080 -2.627
C 0.201 1.153 -2.728
S 0.599 -3.406 0.698
C -0.060 -1.993 0.673
C -0.621 -0.809 0.658
C -1.391 -0.242 1.823
C -0.668 0.958 2.423
S -1.594 1.756 3.760
H 2.588 0.498 -1.804
H 2.646 -0.939 -2.834
H 1.982 -1.056 -1.216
H 0.087 -0.918 -2.948
H -0.787 1.333 -3.127
H 0.781 2.015 -2.423
H -0.500 -0.210 -0.238
H -2.383 0.066 1.495
H -1.527 -1.007 2.587
H 0.322 0.675 2.777
H -0.537 1.735 1.670
H -1.572 0.715 4.600

Bond lengths, start to saddle to product (Å; atoms in order): C2–S4 1.83, 2.47, 4.70; C3–H16 1.09, 1.39, 2.92; C6–H16 3.13, 1.34, 1.09


CC[C@@H](C)[C@H](Cl)CC#N → CCC(C)/C=C/C#N.Cl (loss of hydrogen chloride)

Reactant (Å):
C -2.639 0.241 0.798
C -1.154 0.139 1.115
C -0.276 -0.007 -0.128
C -0.219 1.280 -0.942
C 1.109 -0.533 0.246
Cl 1.968 0.595 1.346
C 1.993 -0.792 -0.970
C 3.210 -1.529 -0.629
N 4.160 -2.131 -0.366
H -2.865 1.104 0.173
H -2.990 -0.650 0.277
H -3.220 0.342 1.714
H -0.827 1.017 1.675
H -0.988 -0.721 1.767
H -0.711 -0.796 -0.754
H 0.308 1.148 -1.885
H 0.283 2.065 -0.376
H -1.223 1.624 -1.181
H 1.000 -1.452 0.819
H 1.432 -1.380 -1.698
H 2.274 0.148 -1.439

Transition state (Å), 56.4 kcal/mol above it:
C -2.583 0.171 0.984
C -1.071 0.101 1.130
C -0.347 -0.190 -0.186
C -0.470 0.927 -1.213
C 1.029 -0.678 0.025
Cl 2.039 1.341 1.261
C 2.090 -0.569 -0.907
C 3.165 -1.523 -0.831
N 4.028 -2.292 -0.774
H -2.893 0.996 0.344
H -2.985 -0.751 0.564
H -3.048 0.323 1.956
H -0.672 1.036 1.526
H -0.812 -0.676 1.851
H -0.802 -1.109 -0.608
H -0.069 0.646 -2.184
H 0.060 1.807 -0.851
H -1.516 1.184 -1.357
H 1.210 -1.274 0.911
H 1.870 -0.184 -1.893
H 2.402 0.429 -0.182

Product (Å), at +14.0 kcal/mol:
C -2.474 0.315 1.003
C -0.995 -0.042 0.993
C -0.488 -0.500 -0.383
C -0.581 0.601 -1.429
C 0.893 -1.061 -0.232
Cl 2.241 2.207 1.514
C 1.984 -0.652 -0.893
C 3.263 -1.251 -0.667
N 4.308 -1.719 -0.485
H -2.684 1.182 0.378
H -3.077 -0.517 0.637
H -2.807 0.551 2.012
H -0.403 0.815 1.320
H -0.816 -0.842 1.716
H -1.125 -1.335 -0.695
H -0.227 0.257 -2.400
H 0.009 1.470 -1.134
H -1.612 0.922 -1.552
H 1.004 -1.864 0.491
H 1.950 0.139 -1.629
H 2.264 1.038 0.997

Changing bonds at start, saddle and product (Å; atoms numbered as listed): C5–Cl6 1.79, 2.57, 3.94; C7–H21 1.09, 1.27, 2.55; Cl6–H21 2.84, 1.74, 1.28